Loss of water, calculated reaction energy and barrier (electronic energies, gas phase; products apart; closed-shell steps only)

(reaction energy, barrier; kJ/mol)
C=CC(O)(O)C(C)C → C=CC(=O)C(C)C.O: +26 ± 1, 184 ± 1
C/C=N/OC(C)(N)O → C/C=N/OC(C)=N.O: +43 ± 2, 215 ± 2
CCC(C)(O)N(C)P → C=C(CC)N(C)P.O: +59 ± 2, 229 ± 2
C#C[C@H](F)[C@@H](O)NC → C#CC(F)/C=N/C.O: +52 ± 2, 238 ± 2
CC(C)[C@H](Cl)[C@@](C)(N)O → C=C(N)C(Cl)C(C)C.O: +63 ± 3, 242 ± 3
CCN(S)C(O)CSC → CCN(S)/C=C/SC.O: +54 ± 3, 256 ± 3
CC1=CCC1NO → CC1=CCC1=N.O: -125 ± 2, 256 ± 2
CN(O)C(N)CN → C/N=C(/N)CN.O: -135 ± 2, 260 ± 2
CC(O)CC(N)=O → C/C=C\C(N)=O.O: +72 ± 2, 285 ± 2
CCC(C)(O)CCl → CC/C(C)=C/Cl.O: +64 ± 2, 297 ± 2
CCC(C)(O)CCl → C/C=C(\C)CCl.O: +63 ± 2, 299 ± 2
CC1=C(CO)B1 → C=C1BC1=C.O: +170 ± 2, 304 ± 2
CC1=C(C2(O)CO2)OCS1 → C=C1SCO/C1=C1/CO1.O: +124 ± 3, 309 ± 3
CCOC(C)(O)C#CCCF → C=C(C#CCCF)OCC.O: +63 ± 3, 318 ± 3
OCC(O)/C=C/C#CBr → O.OCC=C=CC#CBr: +116 ± 3, 325 ± 3
C=C(O)/C(C)=C(\Cl)CC → C#C/C(C)=C(\Cl)CC.O: +110 ± 3, 332 ± 3
[NH+]#CN(CC(=O)O)[B-](F)(F)F → O.[NH+]#CN(C=C=O)[B-](F)(F)F: +224 ± 3, 340 ± 3
C[C@H](N)C[C@@](C)(O)Cl → C=C(Cl)CC(C)N.O: +97 ± 2, 347 ± 2
CNCC(O)Br → CN/C=C/Br.O: +68 ± 2, 351 ± 2
C=C(O)C(N)CO → C=C=C(N)CO.O: +125 ± 2, 378 ± 2